Easiest reactions found, calculated (gas phase, no zero-point energy; products apart; ±0.5 kcal/mol)

{"reactant": "CC(N)(O)Cl", "reactions_kcal_mol": [{"product": "CC(N)=O.Cl", "reaction_energy": -3.9, "barrier": 9.7, "type": "loss of hydrogen chloride"}, {"product": "CC(=N)O.Cl", "reaction_energy": 6.7, "barrier": 20.5, "type": "loss of hydrogen chloride"}, {"product": "CC(=O)Cl.N", "reaction_energy": 4.9, "barrier": 38.6, "type": "loss of ammonia"}, {"product": "CC(=N)Cl.O", "reaction_energy": 11.7, "barrier": 61.8, "type": "loss of water"}]}

* * *

{"reactant": "NCC(N)(O)CC1CC1", "reactions_kcal_mol": [{"product": "N.NCC(=O)CC1CC1", "reaction_energy": 10.7, "barrier": 37.9, "type": "loss of ammonia"}, {"product": "N=C(CN)CC1CC1.O", "reaction_energy": 14.9, "barrier": 50.1, "type": "loss of water"}, {"product": "CC1CC1.NCC(N)=O", "reaction_energy": -0.4, "barrier": 80.4}]}

* * *

{"reactant": "CC(C)C(C)(N)O", "reactions_kcal_mol": [{"product": "CC(=O)C(C)C.N", "reaction_energy": 6.6, "barrier": 40.5, "type": "loss of ammonia"}, {"product": "CC(=N)C(C)C.O", "reaction_energy": 11.5, "barrier": 51.9, "type": "loss of water"}, {"product": "CC(C)=C(C)N.O", "reaction_energy": 15.0, "barrier": 56.7, "type": "loss of water"}, {"product": "C=C(O)C(C)C.N", "reaction_energy": 17.7, "barrier": 70.6, "type": "loss of ammonia"}, {"product": "C.CC(C)C(N)=O", "reaction_energy": -5.3, "barrier": 76.3, "type": "loss of methane"}, {"product": "CC(N)=O.CCC", "reaction_energy": -1.9, "barrier": 78.9}]}